Calculated barriers (gas phase, electronic energies; relative to separate molecules; machine-learned potential, ±2 kJ/mol)

From C=C.c1c[nH]cn1
→ C1=N[C@H]2CC[C@@H]1N2: barrier 115 kJ/mol  ([4+2] cycloaddition)
→ CCC1C=NC=N1: barrier 194 kJ/mol  (addition)
→ CCn1ccnc1: barrier 217 kJ/mol  (addition)
→ C=CC1N=CCN1: barrier 251 kJ/mol  (addition)
→ C=CC1C=NCN1: barrier 263 kJ/mol  (addition)
From C=CCl.c1c[nH]cn1
→ Cl[C@H]1C[C@@H]2N=C[C@H]1N2: barrier 111 kJ/mol  ([4+2] cycloaddition)
→ C[C@H](Cl)[C@@H]1C=NC=N1: barrier 199 kJ/mol  (addition)
→ ClCCC1C=NC=N1: barrier 214 kJ/mol  (addition)
→ C=C(Cl)C1N=CCN1: barrier 232 kJ/mol  (addition)